Loss of ethane, calculated barrier (gas phase, electronic energies; closed-shell steps only)

barrier in kcal/mol
- C=C(C(O)O)C(C)(N)CC → C=C(C(C)=N)C(O)O.CC: 105 ± 1
- CC[Si](CC)(CCC=O)SC → C/C=[Si](\CCC=O)SC.CC: 96 ± 1
- CCC(C)C(C)(CC)CC → C/C=C(/C)C(C)CC.CC: 112 ± 1
- CC/C=N/C(CS)=C(\C)N → C/C(N)=C1/CSC=N1.CC: 93 ± 1
- CCC1NCC=C1C → CC.CC1=CCN=C1: 100 ± 1
- CCC(O)CP → CC.O=CCP: 90 ± 1
- CCC1(CC)SCCN1C → C/C=C1\SCCN1C.CC: 96 ± 2
- CCC(O)(OC)C1=C(N)C1 → CC.COC(=O)C1=C(N)C1: 83 ± 1
- CCC(C)(O)C(=S)C#N → CC.CC(=O)C(=S)C#N: 96 ± 1
- CCC(C)(O)N(N)CN → CC.CC(=O)N(N)CN: 75 ± 1
- CCC(C)(O)P(C)CO → CC.CC(=O)P(C)CO: 89 ± 1
- C[BH-](C)[O+](C)CC(F)F → CBOCC(F)F.CC: 77 ± 1